Isomers, calculated energies in eV (electronic energies, gas phase; best shapes found; machine-learned potential, ±0.02 eV)

isomer,energy
C[C@@H]1CC[C@@](F)(S)O1,0.00
CCC(C)OC(F)=S,0.19
CC(O)CCC(F)=S,0.44

---

isomer,energy
CC(=N)[C@@H](N)C[C@H](Cl)CS,0.00
CC(N)(N)/C=C/C(Cl)CS,0.28
C[C@@]1(N)N[C@H]1C[C@H](Cl)CS,0.67
C/C(N)=[NH+]/[CH-]CC(Cl)CS,1.53

---

isomer,energy
O=C1C=NN=C1,0.00
O=C1C2C=NN12,1.98
O=C1[C@H]2N=N[C@@H]12,2.34

---

isomer,energy
O=NCN1CC(S)OC=N1,0.00
C=NO[C@@H]1N=NC[C@H](S)O1,0.11
C=NOC(O)/N=N\CC=S,0.67

---

isomer,energy
C=C1CC(=O)S1,0.00
CC(=S)C=C=O,0.21
O=C1C=C(S)C1,0.57
C=C(S)C=C=O,0.63
C=C=CC(=O)S,0.76
C=C1C=C(O)S1,1.01

---

isomer,energy
C=CC(=S)OC(C)CBr,0.00
CC(CBr)OCC=C=S,0.93
C=C=C(S)OC(C)CBr,1.35

---

isomer,energy
CC(=N)CC(=N)CNC=S,0.00
CC(=N)CC(=N)C/N=C\S,0.49
CC(=N)CC1CN=CSN1,0.52
C/C(N)=C\C1CN=CSN1,0.63

---

isomer,energy
C/C=C(\C[SiH3])CC(C)(Cl)PC,0.00
C/C=C(\C[SiH3])C(C)(CCl)PC,0.10
C/C=C(\C[SiH3])CC(C)=[PH](C)Cl,0.40

---

isomer,energy
C=CC/C(Cl)=C/C,0.00
C/C=C(\Cl)C1CC1,0.22
C=C[C@@]1(Cl)C[C@@H]1C,0.33
C=C[C@@]1(Cl)C[C@H]1C,0.35
C[C@@H]1C[C@@H]2C[C@@]21Cl,0.53

---

isomer,energy
CC/C(C)=C(\C)N=N,0.00
CC/C(C)=C(/C)N=N,0.01
CCC1(C)NN=C1C,0.12
CCC1(C)N=[NH+][C-]1C,1.38